Calculated reaction path (electronic energies, gas phase; from a machine-learned potential, ±6 kJ/mol)

C=C/C(=C/CC)OC → C=C[C-](CCC)[O+]=C ([1,4] hydrogen shift)

Start (Å)
C -2.27 0.11 -2.13
C -1.27 0.75 -1.51
C -0.43 0.14 -0.48
C 0.61 0.77 0.08
C 1.51 0.19 1.12
C 2.97 0.15 0.65
O -0.75 -1.15 -0.12
C -1.70 -1.20 0.94
H -2.50 -0.92 -1.90
H -2.86 0.60 -2.89
H -1.04 1.77 -1.77
H 0.82 1.78 -0.27
H 1.44 0.79 2.03
H 1.17 -0.81 1.37
H 3.06 -0.48 -0.23
H 3.32 1.15 0.39
H 3.61 -0.25 1.43
H -1.98 -2.24 1.07
H -1.25 -0.82 1.87
H -2.58 -0.61 0.70

Saddle point (Å), 248 kJ/mol above the start
C -1.43 -0.43 -2.82
C -0.80 0.30 -1.88
C -0.67 -0.09 -0.50
C -0.12 0.70 0.55
C 1.09 0.28 1.38
C 2.40 0.61 0.67
O -1.41 -1.11 -0.09
C -1.55 -1.20 1.29
H -1.88 -1.38 -2.59
H -1.48 -0.07 -3.84
H -0.32 1.23 -2.14
H -0.01 1.75 0.25
H 1.05 0.80 2.34
H 1.07 -0.78 1.60
H 2.47 0.06 -0.27
H 2.46 1.68 0.44
H 3.26 0.35 1.29
H -2.47 -1.73 1.51
H -0.68 -1.58 1.81
H -1.09 0.30 1.36

Product (Å), 170 kJ/mol from the start
C -1.17 -0.39 -2.71
C -0.71 0.37 -1.69
C -0.80 0.07 -0.30
C -0.21 0.89 0.78
C 1.09 0.31 1.36
C 2.23 0.38 0.36
O -1.43 -1.05 0.01
C -1.61 -1.56 1.22
H -1.65 -1.34 -2.54
H -1.05 -0.06 -3.73
H -0.22 1.31 -1.92
H -0.01 1.89 0.38
H 1.35 0.86 2.26
H 0.93 -0.73 1.66
H 1.99 -0.16 -0.55
H 2.45 1.41 0.09
H 3.15 -0.05 0.77
H -2.24 -2.43 1.24
H -1.26 -1.04 2.09
H -0.95 1.01 1.58

Changing bonds at start, saddle and product (Å; atoms numbered as listed): C8–H20 1.09, 1.57, 2.68; C4–H20 3.53, 1.32, 1.10


CCC(C)(Cl)N(O)C=C=S → CCC(C)(Cl)[N+](=O)/C=C/[S-] ([1,4] hydrogen shift)

Start (Å)
C 0.03 -2.24 0.09
C -0.30 -1.08 -0.85
C -0.62 0.29 -0.24
C -1.60 1.06 -1.11
Cl -1.45 0.05 1.41
N 0.57 1.08 -0.05
O 0.27 2.31 0.55
C 1.68 0.47 0.60
C 2.27 0.99 1.65
S 3.04 1.60 2.86
H 0.38 -3.08 -0.50
H -0.86 -2.55 0.64
H 0.79 -1.99 0.82
H -1.16 -1.36 -1.45
H 0.52 -0.90 -1.55
H -2.53 0.50 -1.17
H -1.17 1.16 -2.10
H -1.79 2.05 -0.70
H -0.17 2.09 1.39
H 2.09 -0.41 0.13

Saddle point (Å), 129 kJ/mol above the start
C -0.04 -2.29 0.04
C -0.31 -1.10 -0.87
C -0.75 0.22 -0.22
C -1.58 1.06 -1.18
Cl -1.75 -0.10 1.25
N 0.41 1.01 0.19
O 0.15 2.23 0.69
C 1.55 0.54 0.70
C 2.03 1.35 1.74
S 3.42 1.83 2.36
H 0.40 -3.10 -0.55
H -0.97 -2.65 0.47
H 0.63 -2.06 0.86
H -1.10 -1.37 -1.57
H 0.57 -0.86 -1.48
H -2.49 0.53 -1.43
H -1.00 1.23 -2.09
H -1.82 2.01 -0.72
H 0.80 2.05 1.73
H 1.86 -0.47 0.50

Product (Å), -49 kJ/mol from the start
C -0.02 -2.21 0.40
C -0.35 -1.19 -0.68
C -0.96 0.13 -0.22
C -1.40 0.99 -1.39
Cl -2.37 -0.21 0.81
N -0.03 1.00 0.60
O -0.56 1.99 1.15
C 1.28 0.74 0.65
C 2.16 1.60 1.35
S 3.77 1.31 1.45
H 0.49 -3.06 -0.05
H -0.93 -2.57 0.87
H 0.62 -1.80 1.18
H -1.08 -1.62 -1.37
H 0.52 -0.96 -1.30
H -2.17 0.46 -1.95
H -0.54 1.18 -2.04
H -1.79 1.93 -1.03
H 1.72 2.47 1.83
H 1.64 -0.14 0.15

Changing bonds at start, saddle and product (Å; atoms numbered as listed): O7–H19 0.97, 1.23, 2.43; C9–H19 2.69, 1.41, 1.08